Loss of carbon dioxide, calculated (gas phase, electronic energies; closed-shell steps only; from a machine-learned potential)

barrier in kcal/mol
CCC(=O)OC(=O)Cl | CCC(=O)Cl.O=C=O | 22.4 ± 0.6
C#CC/C(C)=N/N(C)C(=O)O | C#CC/C(C)=N/NC.O=C=O | 40.4 ± 0.8
C=CC(N=C=O)C(=O)O | C/C=C/N=C=O.O=C=O | 40.9 ± 0.6
C=CC(N=C=O)C(=O)O | C/C=C\N=C=O.O=C=O | 44.6 ± 0.6
O=C1CCCCC(=S)O1 | O=C=O.S=C1CCCC1 | 73.8 ± 0.6
C=CC(N=C=O)C(=O)O | C=CCN=C=O.O=C=O | 76.4 ± 0.6
O=C(O)C(O)/C=C/O | O/C=C/CO.O=C=O | 77.4 ± 0.4
C=CC(CC(=O)O)N=C=O | C=CC(C)N=C=O.O=C=O | 80.2 ± 0.7